Lowest calculated barriers found (electronic energies, gas phase; products apart; closed-shell steps only)

CC(=O)/[NH+]=C\N(C)[B-](F)(F)F
  C/C(O)=N\C=[N+](\C)[B-](F)(F)F   barrier 42 ± 1 kcal/mol, energy change 6 ± 1 kcal/mol  ([1,3] hydrogen shift)
  CC(=O)[N+](C)(C=N)[B-](F)(F)F   barrier 45 ± 1 kcal/mol, energy change 17 ± 1 kcal/mol  ([1,3] shift of a group)
  CC(=O)F.CN(C=N)B(F)F   barrier 51 ± 1 kcal/mol, energy change 35 ± 1 kcal/mol
  F.[CH2-][N+]1=C[NH+]=C(C)O[B-]1(F)F   barrier 77 ± 1 kcal/mol, energy change 55 ± 1 kcal/mol  (loss of hydrogen fluoride)

CC1(C(=O)Cl)OC=NPC1=O
  CC(=C=O)C(=O)Cl.O=CN=P   barrier 46 ± 1 kcal/mol, energy change 32 ± 1 kcal/mol  (retro-[4+2] cycloaddition)
  C[C@]12O[C@H](N=PC1=O)O[C@H]2Cl   barrier 52 ± 1 kcal/mol, energy change 12 ± 1 kcal/mol
  C[C@]12O[C@H](N=PC1=O)[C@@]2(O)Cl   barrier 52 ± 1 kcal/mol, energy change 24 ± 1 kcal/mol
  CC1(C(=O)Cl)OC=NP=C1O   barrier 54 ± 1 kcal/mol, energy change 3 ± 1 kcal/mol  ([1,3] hydrogen shift)
  CC1(C=O)OC=NP(Cl)C1=O   barrier 55 ± 1 kcal/mol, energy change -10 ± 1 kcal/mol
  CC12OC=NP(C1=O)C2=O.Cl   barrier 58 ± 1 kcal/mol, energy change 28 ± 1 kcal/mol  (loss of hydrogen chloride)
  [C-]#[N+]PC(=O)C(C)(O)C(=O)Cl   barrier 62 ± 1 kcal/mol, energy change 15 ± 1 kcal/mol
  CC(O/C=N/P=C=O)C(=O)Cl   barrier 75 ± 1 kcal/mol, energy change 6 ± 1 kcal/mol

CN1CNC1S
  CNCNC=S   barrier 27 ± 1 kcal/mol, energy change -24 ± 1 kcal/mol
  CN1C[NH2+]C1[S-]   barrier 29 ± 1 kcal/mol, energy change 15 ± 1 kcal/mol  ([1,3] hydrogen shift)
  CN(C=S)CN   barrier 33 ± 1 kcal/mol, energy change -28 ± 1 kcal/mol
  C=NC.N=CS   barrier 50 ± 2 kcal/mol, energy change 4 ± 1 kcal/mol  (retro-[2+2] cycloaddition)
  C/N=C\S.C=N   barrier 51 ± 1 kcal/mol, energy change 5 ± 1 kcal/mol  (retro-[2+2] cycloaddition)

OCC(O)/N=C(/F)CCl
  N=C(F)CCl.O=CCO   barrier 51 ± 1 kcal/mol, energy change 12 ± 1 kcal/mol
  O.OC/C=N/C(F)=C/Cl   barrier 57 ± 1 kcal/mol, energy change 18 ± 1 kcal/mol  (loss of water)
  C=O.O/C=N\C(F)CCl   barrier 60 ± 1 kcal/mol, energy change 15 ± 1 kcal/mol  (loss of formaldehyde)
  C=C(F)/N=C(/O)CO.Cl   barrier 64 ± 1 kcal/mol, energy change 10 ± 1 kcal/mol  (loss of hydrogen chloride)
  O.OC/C=N\C(F)=C\Cl   barrier 65 ± 1 kcal/mol, energy change 25 ± 1 kcal/mol  (loss of water)
  C=C(F)/N=C(\O)CO.Cl   barrier 65 ± 1 kcal/mol, energy change 7 ± 1 kcal/mol  (loss of hydrogen chloride)
  O.O/C=C/N=C(/F)CCl   barrier 75 ± 1 kcal/mol, energy change 14 ± 1 kcal/mol  (loss of water)
  CO.O=C/N=C(/F)CCl   barrier 101 ± 1 kcal/mol, energy change 16 ± 1 kcal/mol  (loss of methanol)

C[BH2-]/[O+]=C\CC#N
  CBOCCC#N   barrier 12 ± 1 kcal/mol, energy change -49 ± 1 kcal/mol  ([1,3] hydrogen shift)

CC1=NN=C=NC1
  C=NC#N.CC#N   barrier 8 ± 1 kcal/mol, energy change -40 ± 1 kcal/mol  (retro-[4+2] cycloaddition)
  C=C(C)/N=N\C#N   barrier 28 ± 1 kcal/mol, energy change -13 ± 1 kcal/mol  (ring opening)
  CC1=NC(=N)N=C1   barrier 63 ± 1 kcal/mol, energy change -62 ± 1 kcal/mol

C/C(=N\CO)C1(C)CN1S
  C/C(=N\CO)C1(C)C[NH+]1[S-]   barrier 44 ± 1 kcal/mol, energy change 5 ± 1 kcal/mol  ([1,2] hydrogen shift)

C=C1C=CNN1C
  C=C1C=C[N-][NH+]1C   barrier 51 ± 1 kcal/mol, energy change 21 ± 1 kcal/mol  ([1,2] hydrogen shift)
  Cc1ccnn1C   barrier 73 ± 1 kcal/mol, energy change -35 ± 1 kcal/mol  ([1,5] hydrogen shift)